Isomers by computed energy, kcal/mol (gas phase, no zero-point energy; best shapes found)

| isomer | energy |
|---|---|
| CC(F)C(N)=S | 0.0 |
| CC(S)C(=N)F | 9.3 ± 0.4 |
| CC(F)C(=N)S | 12.9 ± 0.4 |
| C/C(F)=C(\N)S | 21.2 ± 0.4 |

---

| isomer | energy |
|---|---|
| [BH2-]1O/C1=C/C1=[NH+]C1 | 0.0 |
| BC(=O)C#CCN | 1.1 ± 0.5 |
| [OH2+][BH2-]C#CC1=NC1 | 10.1 ± 0.5 |
| BC(O)=C=C1CN1 | 21.4 ± 0.5 |
| [BH2-]=C(O)C#C[NH+]=C | 33.9 ± 2.1 |

---

| isomer | energy |
|---|---|
| NC(=O)COCO | 0.0 |
| COOCC(N)=O | 62.8 ± 0.5 |
| COOCC(=N)O | 75.0 ± 0.5 |

---

| isomer | energy |
|---|---|
| C/C(N)=C(/F)C=N | 0.0 |
| CC1(N)NC=C1F | 25.3 ± 0.5 |
| CC1([NH3+])[N-]C=C1F | 73.3 ± 0.5 |

---

| isomer | energy |
|---|---|
| C=CC(F)OC(=O)F | 0.0 |
| O=C(F)OC/C=C\F | 3.5 ± 0.6 |
| C/C(=C/F)OC(=O)F | 5.1 ± 0.6 |
| C=C(CF)OC(=O)F | 6.0 ± 0.6 |
| O=C(F)O[C@@H]1C[C@@H]1F | 16.1 ± 0.6 |

---

| isomer | energy |
|---|---|
| C/C=C1/CCC(C)P=C1C | 0.0 |
| C/C=C1\CCP=C(C)CC1 | 4.5 ± 0.7 |
| C[C@@H]1CC[C@H]2[C@H]3CP1[C@]32C | 5.1 ± 0.7 |
| CC1=C2CCC(C)P1CC2 | 19.6 ± 0.7 |
| C[C@]12CC[C@H]3CCP1[C@@]32C | 39.9 ± 0.7 |

---

| isomer | energy |
|---|---|
| C/C(Cl)=C/C(=O)O | 0.0 |
| C=C(Cl)C=C(O)O | 20.5 ± 0.5 |
| CC(Cl)=C=C(O)O | 41.0 ± 0.5 |

---

| isomer | energy |
|---|---|
| N#CCCCP(O)O | 0.0 |
| O/N=C1/CCCP1O | 51.8 ± 0.6 |
| CCC/C(N=O)=P\O | 79.8 ± 0.6 |

---

| isomer | energy |
|---|---|
| CNC1=NC(C)NC=C1 | 0.0 |
| CNC1=CCNC(C)=N1 | 0.5 ± 0.6 |
| CNC1=CC=NC(C)N1 | 3.1 ± 0.6 |
| C/N=C1\C=CNC(C)N1 | 3.8 ± 0.6 |
| C/C=N/C(=C\C=N)NC | 20.0 ± 0.7 |

---

| isomer | energy |
|---|---|
| C[C@@]1(O)N=C(N)C[C@@H]1S | 0.0 |
| C[C@@]1(O)NC(=N)C[C@@H]1S | 1.6 ± 0.6 |
| CC(=O)C(S)CC(=N)N | 5.0 ± 0.6 |
| C[C@@]1(O)NC(=[NH2+])C[C@@H]1[S-] | 15.1 ± 0.6 |
| C=C(O)C(S)CC(=N)N | 18.5 ± 0.6 |